Calculated reactions, lowest barriers found (gas phase, electronic energies; products apart; closed-shell steps only; ±0.6 kcal/mol)

NNC(Cl)C(=O)O

| product | barrier (kcal/mol) | reaction energy (kcal/mol) |
|---|---|---|
| Cl.N/N=C\C(=O)O | 29.5 | +3.8 |
| N=N.OC(O)=CCl | 54.9 | +46.7 |
| N.N=C(Cl)C(=O)O | 58.1 | -8.5 |
| OC1(O)NNC1Cl | 59.3 | +24.3 |
| O.O=C1NNC1Cl | 63.2 | +27.2 |
| NNC(Cl)=C(O)O | 83.0 | +25.9 |
| NNCCl.O=C=O | 84.1 | -8.4 |

---

CN(C)C(NCN)C(=O)O

| product | barrier (kcal/mol) | reaction energy (kcal/mol) |
|---|---|---|
| C=NC(C(=O)O)N(C)C.N | 55.4 | +15.7 |
| C=N.CN(C)C(N)C(=O)O | 59.1 | +17.1 |
| CN(C)C(NCN)=C(O)O | 80.8 | +20.1 |
| CN(C)C(=C=O)NCN.O | 82.7 | +42.5 |

---

CSC(NC#N)C(=O)O

| product | barrier (kcal/mol) | reaction energy (kcal/mol) |
|---|---|---|
| CSC1NC(=N)OC1=O | 47.9 | -11.7 |
| CS.N#C/N=C/C(=O)O | 54.4 | +23.8 |
| CS.N#C/N=C\C(=O)O | 56.0 | +27.5 |
| CSC(N=C=N)C(=O)O | 66.3 | +1.9 |
| CSC(NC#N)=C(O)O | 70.1 | +15.2 |

---

C=CCNC(CC=C)C(=O)O

| product | barrier (kcal/mol) | reaction energy (kcal/mol) |
|---|---|---|
| C=CCN[C@@H]1C[C@@H](C)OC1=O | 54.9 | -9.3 |
| C=CCNC1C=CCC1(O)O | 73.5 | +4.2 |